Calculated reactions (gas phase, electronic energies; closed-shell steps only; machine-learned potential)

reactant: OCC1=CCCCC1F
product: F.OCC1=CCCC=C1
barrier: 57.4 ± 0.6 kcal/mol

reactant: OCC1=CCCCC1F
product: C=O.FC1C=CCCC1
barrier: 90.0 ± 0.6 kcal/mol

reactant: OCC1=CCCCC1F
product: C=CCC(F)C(=C)CO
barrier: 91.5 ± 2.1 kcal/mol

reactant: OCC1=CCCCC1F
product: C=C[C@H](F)[C@H](C=C)CO
barrier: 91.9 ± 0.6 kcal/mol

reactant: OCC1=CCCCC1F
product: C=CCC/C(=C/F)CO
barrier: 96.6 ± 0.7 kcal/mol

---

reactant: CC#C[C@H]1C[C@@H](N)O[C@@H]1N
product: CC#C[C@@H](CC=N)[C@@H](N)O
barrier: 54.7 ± 0.7 kcal/mol

reactant: CC#C[C@H]1C[C@@H](N)O[C@@H]1N
product: CC#C[C@H](C=N)C[C@@H](N)O
barrier: 57.2 ± 0.7 kcal/mol